Loss of ethane, calculated (gas phase, no zero-point energy; products apart, ions in contact; closed-shell steps only; from a machine-learned potential)

(barrier, reaction energy; kJ/mol)
CC/C(C)=[O+]/COC | CC.CC1=[O+]COC1 | 271 ± 1 | +53 ± 1
C=CN(CC)/C(Cl)=N\C | C=C/N=C(\Cl)N=C.CC | 288 ± 9 | +60 ± 3
CCC1(O)CCCCO1 | CC.O=C1CCCCO1 | 353 ± 2 | +27 ± 2
CCC1(O)OCCC1=O | CC.O=C1CCOC1=O | 362 ± 2 | +38 ± 2
CC/C(O)=C(\S)C(C)C | CC.CC(C)C(S)=C=O | 376 ± 3 | +96 ± 3
CCC(C)(CO)NS | C/C(CO)=N/S.CC | 443 ± 2 | +63 ± 2